Computed barriers and reaction energies (electronic energies, gas phase; products apart; closed-shell steps only; machine-learned potential)

CP(C)/C=C/C(O[CH3:2])=[O:1]>>CP(C)/C=C/[C-]([O+]=[CH2:2])[OH:1]
broken C2-H3; formed O1-H3
energy change 2.81 ± 0.03 eV, Ea = 2.92 ± 0.03 eV

CP(C)/[CH:1]=C/[C:2](=O)[O:3][CH3:4]>>CP(C)[CH2:1]C=[C:2]=O.[O:3]=[CH2:4]
broken C2-O3, C4-H5; formed C1-H5
energy change 1.57 ± 0.03 eV, Ea = 3.00 ± 0.03 eV

COC(/[CH:1]=C/P(C)C)=[O:2]>>COC(=[C:1]=CP(C)C)[OH:2]
broken C1-H3; formed O2-H3
energy change 1.80 ± 0.03 eV, Ea = 3.25 ± 0.03 eV

CP(C)/C=C/[C:1](=[O:2])[O:3][CH3:4]>>CP(C)/C=C/[C:1][OH:2].[O:3]=[CH2:4]
broken C1-O3, C4-H5; formed O2-H5
energy change 3.78 ± 0.03 eV, Ea = 4.65 ± 0.03 eV

N#CCCC(=O)/[CH:1]=C(\[O-])[CH3:2]>>N#CCCC(=O)[CH2:1]C([O-])=[CH2:2]
broken C2-H3; formed C1-H3
energy change 0.86 ± 0.03 eV, Ea = 3.09 ± 0.03 eV

C/C([O-])=[CH:2]/C(=O)[CH2:1][CH2:3]C#[N:4]>>CC(=O)[CH:2](C([O-])=[CH2:1])[N:4]=C=[CH2:3]
broken C1-C3; formed C2-N4
energy change 2.40 ± 0.03 eV, Ea = 3.66 ± 0.04 eV

C/C([O-])=C/C(=O)C[CH2:1]C#[N:2]>>C/C([O-])=C/C(=O)C[CH:1]=C=[NH:2]
broken C1-H3; formed N2-H3
energy change 1.42 ± 0.03 eV, Ea = 4.23 ± 0.03 eV

C[C@H]1NC=C[C@:1]12N[CH2:2]2>>CC1NC=C[C-:1]1[NH+]=[CH2:2]
broken C1-C2
energy change 0.71 ± 0.02 eV, Ea = 1.87 ± 0.02 eV

C[C@H:1]1NC=C[C@@:2]12C[NH:3]2>>C[c:1]1[nH]cc[c:2]1C[NH2:3]
broken C1-H4, C2-N3; formed N3-H4
energy change -1.47 ± 0.02 eV, Ea = 2.03 ± 0.02 eV

C[C@H]1[NH:1]C=C[C@@:2]12C[NH:3]2>>CC1[N:1]=CC=[C:2]1C[NH2:3]
broken N1-H4, C2-N3; formed N3-H4
energy change -0.88 ± 0.02 eV, Ea = 2.56 ± 0.02 eV

C[C@H]1NC=C[C@@:1]12[CH2:2][NH:3]2>>CC1NC=C/[C:1]1=[N:3]\[CH3:2]
broken C1-C2, N3-H4; formed C2-H4
energy change -0.79 ± 0.02 eV, Ea = 2.85 ± 0.02 eV

C1=C[NH:3][C@H:2]([CH3:1])[C@]12CN2>>C(=C/[NH2:3])/C1([CH:2]=[CH2:1])CN1
broken C1-H4, C2-N3; formed N3-H4
energy change 0.50 ± 0.02 eV, Ea = 3.19 ± 0.02 eV

C[C@H]1N[CH:1]=C[C@@:2]12C[NH:3]2>>C[C@H]1N[C@H:1]2C=[C:2]1C[NH:3]2
broken C2-N3; formed C1-N3
energy change 2.70 ± 0.09 eV, Ea = 3.71 ± 0.03 eV

CC(=O)N/[CH:1]=C\C(OC[C:3]#[C:4]C)=[O:2]>>CC(=O)N[CH:1]1C=C2OC[C:3](=[C:4]1C)[O:2]2
formed C1-C4, O2-C3
energy change 2.80 ± 0.04 eV, Ea = 3.71 ± 0.04 eV

C[Si:1]1(F)N=[CH:2]1>>C/[Si:1](F)=N/[CH:2]
broken Si1-C2
energy change 0.79 ± 0.02 eV, Ea = 1.64 ± 0.02 eV

C[Si:1]1(F)N=[CH:2]1>>C[SiH:1](F)[N+]#[C-:2]
broken Si1-C2, C2-H3; formed Si1-H3
energy change -1.31 ± 0.02 eV, Ea = 2.07 ± 0.02 eV

C#CCC(=C/[CH3:2])/C=[N:1]/CC>>C#CC/C(C=[CH2:2])=C/[NH:1]CC
broken C2-H3; formed N1-H3
energy change 0.23 ± 0.03 eV, Ea = 1.55 ± 0.03 eV

CC/N=C/[C:3](=C\[CH3:4])C[C:2]#[CH:1]>>CC/N=C/[C:3]1(C=[CH2:4])C[C:2]1=[CH2:1]
broken C4-H5; formed C1-H5, C2-C3
energy change 0.37 ± 0.03 eV, Ea = 2.37 ± 0.03 eV

C#CCC(/C=[N:1]/C[CH3:2])=[CH:3]/C>>C#CC/C(=C/[N:1]1C[CH2:2]1)[CH2:3]C
broken C2-H4; formed N1-C2, C3-H4
energy change 0.99 ± 0.03 eV, Ea = 3.60 ± 0.03 eV

N#CS[N:1]([N:2]=O)[CH:3](O)[Br:4]>>N#CS/[N:1]=[CH:3]/O.O=[N:2][Br:4]
broken N1-N2, C3-Br4; formed N2-Br4
energy change 0.14 ± 0.03 eV, Ea = 0.82 ± 0.03 eV

N#CSN(N=O)[CH:1]([OH:2])[Br:3]>>N#CSN(N=O)[CH:1]=[O:2].[BrH:3]
broken C1-Br3, O2-H4; formed Br3-H4
energy change 0.26 ± 0.03 eV, Ea = 1.10 ± 0.03 eV

N#CS[N:1]([N:2]=O)[CH:3](O)Br>>N#CS/[N:1]=[C:3](/O)Br.O=[NH:2]
broken N1-N2, C3-H4; formed N2-H4
energy change 0.65 ± 0.03 eV, Ea = 1.88 ± 0.03 eV

O=N[N:3]([S:2]C#[N:1])[CH:4](O)Br>>C(=[NH:1])=[S:2].O=N/[N:3]=[C:4](/O)Br
broken S2-N3, C4-H5; formed N1-H5
energy change -0.07 ± 0.03 eV, Ea = 2.11 ± 0.03 eV

O=N[N:3]([S:2]C#[N:1])[CH:4](O)[Br:5]>>C(=[N:1][Br:5])=[S:2].O=N/[N:3]=[CH:4]/O
broken S2-N3, C4-Br5; formed N1-Br5
energy change 0.96 ± 0.03 eV, Ea = 2.22 ± 0.09 eV

OC([CH2:2][SiH2:1]Cl)=[O:3]>>OC(=[CH2:2])[O:3][SiH2:1]Cl
broken Si1-C2; formed Si1-O3
energy change 0.15 ± 0.02 eV, Ea = 1.33 ± 0.02 eV

O=[C:3]([CH2:2][SiH2:1]Cl)[OH:4]>>Cl[SiH2:1][OH:4].O=[C:3]=[CH2:2]
broken Si1-C2, C3-O4; formed Si1-O4
energy change 0.60 ± 0.02 eV, Ea = 1.63 ± 0.02 eV

OC([CH2:1][SiH2]Cl)=[O:2]>>OC(=[CH:1][SiH2]Cl)[OH:2]
broken C1-H3; formed O2-H3
energy change 0.89 ± 0.02 eV, Ea = 2.80 ± 0.02 eV

O=[C:2]([CH2:1][SiH2]Cl)[OH:3]>>O=[C:2]=[CH:1][SiH2]Cl.[OH2:3]
broken C1-H4, C2-O3; formed O3-H4
energy change 1.33 ± 0.02 eV, Ea = 3.11 ± 0.02 eV

O=[C:2]([CH2:1][SiH2]Cl)[OH:3]>>Cl[SiH2][CH3:1].O=[C:2]=[O:3]
broken C1-C2, O3-H4; formed C1-H4
energy change -0.30 ± 0.02 eV, Ea = 3.16 ± 0.02 eV

CC(=O)N/C=C/C(=O)[O:1][CH2:2]C#C[CH3:3]>>C(=C=[CH2:3])=[CH2:2].CC(=O)N/C=C/C(=O)[OH:1]
broken O1-C2, C3-H4; formed O1-H4
energy change 1.01 ± 0.04 eV, Ea = 3.34 ± 0.04 eV

CC#CCOC(=O)/[CH:1]=C/[NH:2]C(C)=O>>CC#CCOC(=O)[CH2:1]/C=[N:2]\C(C)=O
broken N2-H3; formed C1-H3
energy change 0.54 ± 0.04 eV, Ea = 3.56 ± 0.04 eV

CC#CCOC(=O)/C=C/[NH:1][C:2](=O)[CH3:3]>>CC#CCOC(=O)/C=C/[N:1]=[C:2]=O.[CH4:3]
broken N1-H4, C2-C3; formed C3-H4
energy change 0.79 ± 0.04 eV, Ea = 3.78 ± 0.04 eV

CC#CCOC(=O)/C=[CH:1]/[NH:2][C:3](C)=[O:4]>>CC#CCOC(=O)C=[C:1]=[NH:2].C[C:3][OH:4]
broken C1-H5, N2-C3; formed O4-H5
energy change 4.19 ± 0.04 eV, Ea = 4.95 ± 0.04 eV

C/[CH:1]=C(\ON)[PH:2]C>>C[CH2:1]/C(ON)=[P:2]/C
broken P2-H3; formed C1-H3
energy change -0.06 ± 0.02 eV, Ea = 2.39 ± 0.02 eV

C[C:3](/C=C/Br)([CH:2]=C=[CH2:1])[NH2:4]>>C([CH3:1])#[CH:2].C[C:3](/C=C/Br)=[NH:4]
broken C2-C3, N4-H5; formed C1-H5
energy change 0.61 ± 0.03 eV, Ea = 2.19 ± 0.03 eV

C=[C:1]=[CH:2]C(C)(/C=C/Br)[NH2:3]>>C=[CH:1][C@H:2]1[C@@](C)(/C=C/Br)[NH:3]1
broken N3-H4; formed C1-H4, C2-N3
energy change -0.11 ± 0.03 eV, Ea = 2.65 ± 0.09 eV

C[C:3](N)([CH:2]=C=[CH2:1])/[CH:4]=C/Br>>C([CH3:1])#[CH:2].C[C:3](N)=[C:4]=CBr
broken C2-C3, C4-H5; formed C1-H5
energy change 1.35 ± 0.03 eV, Ea = 2.83 ± 0.03 eV

C=C=CC(C)([NH2:1])/[CH:2]=C/Br>>C=C=CC(C)([NH3+:1])/[C-:2]=C/Br
broken C2-H3; formed N1-H3
energy change 2.84 ± 0.03 eV, Ea = 2.94 ± 0.03 eV

C=[C:1]=C[C:2](C)(N)/[CH:3]=[CH:4]/Br>>Br[C:4]#[CH:3].C=[CH:1]/C=[C:2](/C)N
broken C2-C3, C4-H5; formed C1-H5
energy change 1.09 ± 0.03 eV, Ea = 2.97 ± 0.03 eV

C=C=[CH:1][C:2](C)(/C=C/Br)[NH2:3]>>C=C=[CH2:1].C[C:2](/C=C/Br)=[NH:3]
broken C1-C2, N3-H4; formed C1-H4
energy change 0.67 ± 0.03 eV, Ea = 3.18 ± 0.09 eV

C[CH2:2]CC(=O)C[BH2:1]>>C[CH:2]1CC(=O)C[BH:1]1.[H:3][H:4]
broken B1-H3, C2-H4; formed B1-C2, H3-H4
energy change 0.52 ± 0.02 eV, Ea = 1.25 ± 0.02 eV

CC[CH2:3][C:2](=O)C[BH2:1]>>CC[CH2:3][BH2-:1]C[C:2]#[O+]
broken C2-C3; formed B1-C3
energy change 0.85 ± 0.02 eV, Ea = 1.72 ± 0.02 eV

B[CH2:1]C(CCC)=[O:2]>>B/[CH:1]=C(/CCC)[OH:2]
broken C1-H3; formed O2-H3
energy change -0.05 ± 0.02 eV, Ea = 1.89 ± 0.02 eV

BCC(=[O:1])[CH2:2]CC>>BC/C([OH:1])=[CH:2]/CC
broken C2-H3; formed O1-H3
energy change 0.45 ± 0.02 eV, Ea = 3.15 ± 0.02 eV

B[CH2:1][C:2](=O)[CH2:3]CC>>B[CH:1]=[C:2]=O.CC[CH3:3]
broken C1-H4, C2-C3; formed C3-H4
energy change 0.39 ± 0.02 eV, Ea = 3.30 ± 0.02 eV